Easiest reactions found, calculated (gas phase, electronic energies; products apart; closed-shell steps only; machine-learned potential)

Start: N#C/N=C(\Cl)C=C=O
* N#CN1C(=O)C=C1Cl, Ea = 92 ± 2 kJ/mol, ΔE = 79 ± 2 kJ/mol
* N#CN=C=CC(=O)Cl, Ea = 111 ± 2 kJ/mol, ΔE = 44 ± 2 kJ/mol
* N#CNC(Cl)=C=C=O, Ea = 236 ± 2 kJ/mol, ΔE = 80 ± 2 kJ/mol
* Cl.N#CN=C=C=C=O, Ea = 243 ± 2 kJ/mol, ΔE = 124 ± 2 kJ/mol
* N#C/N=C(\Cl)C#CO, Ea = 418 ± 2 kJ/mol, ΔE = 155 ± 2 kJ/mol

* * *

Start: OC(Br)C(=S)Br
* O/C=C(/Br)SBr, Ea = 151 ± 9 kJ/mol, ΔE = 3 ± 2 kJ/mol
* Br.O=CC(=S)Br, Ea = 169 ± 2 kJ/mol, ΔE = 60 ± 2 kJ/mol
* O=C(Br)C(S)Br, Ea = 196 ± 2 kJ/mol, ΔE = -37 ± 2 kJ/mol
* S[C@]1(Br)O[C@H]1Br, Ea = 230 ± 2 kJ/mol, ΔE = 95 ± 2 kJ/mol

* * *

Start: S=C1CCC=NOC1=S
* [O-]/N=C\CCC(=S)C#[S+], Ea = 161 ± 9 kJ/mol, ΔE = 157 ± 9 kJ/mol
* O=NC1CCC(=C=S)S1, Ea = 169 ± 3 kJ/mol, ΔE = 54 ± 3 kJ/mol
* C=CN1OC(=S)C(=C)S1, Ea = 184 ± 3 kJ/mol, ΔE = 62 ± 3 kJ/mol
* N=C1CCC(=S)C(=S)O1, Ea = 234 ± 3 kJ/mol, ΔE = -169 ± 3 kJ/mol

* * *

Start: C[C@]1(N)C(=S)[C@H]1S
* CC(=[NH2+])/C([S-])=C/S, Ea = 10 ± 2 kJ/mol, ΔE = -111 ± 2 kJ/mol
* CC1(N)S/C1=C/S, Ea = 47 ± 2 kJ/mol, ΔE = -66 ± 2 kJ/mol

* * *

Start: CC#C/C(N)=N/C(C)(F)Br
* CC#CC(=N)/N=C(\C)Br.F, Ea = 109 ± 3 kJ/mol, ΔE = 81 ± 3 kJ/mol
* C=C(Br)/N=C(\N)C#CC.F, Ea = 265 ± 3 kJ/mol, ΔE = 80 ± 3 kJ/mol
* C.CC#CC(=N)/N=C(/F)Br, Ea = 314 ± 3 kJ/mol, ΔE = 119 ± 3 kJ/mol
* C/C=C1/C(=N)N1C(C)(F)Br, Ea = 329 ± 3 kJ/mol, ΔE = 102 ± 3 kJ/mol

* * *

Start: C=C=CCCl
* C#CC=C.Cl, Ea = 216 ± 2 kJ/mol, ΔE = 72 ± 1 kJ/mol
* C=CC(=C)Cl, Ea = 216 ± 1 kJ/mol, ΔE = -63 ± 1 kJ/mol
* C=C=C=C.Cl, Ea = 269 ± 2 kJ/mol, ΔE = 107 ± 1 kJ/mol
* C=C/C=C/Cl, Ea = 277 ± 1 kJ/mol, ΔE = -60 ± 2 kJ/mol
* C#C/C=C/Cl.[H][H], Ea = 331 ± 2 kJ/mol, ΔE = 149 ± 1 kJ/mol

* * *

Start: [c-]1nsc[nH+]1
* N#CNC=S, Ea = 2 ± 1 kJ/mol, ΔE = -119 ± 2 kJ/mol
* [C-]#[N+]SC=N, Ea = 51 ± 2 kJ/mol, ΔE = 6 ± 2 kJ/mol
* c1ncsn1, Ea = 188 ± 1 kJ/mol, ΔE = -192 ± 1 kJ/mol

* * *

Start: C=C1N=N[C@H](OC)[C@@H](S)C1=O
* C=C1N=[NH+][C@H](OC)[C@@H]([S-])C1=O, Ea = 153 ± 3 kJ/mol, ΔE = 94 ± 9 kJ/mol
* COC1=NN=C(C)C(=O)C1S, Ea = 254 ± 3 kJ/mol, ΔE = -79 ± 3 kJ/mol
* C=C1N=[NH+]C(OC)C(S)=C1[O-], Ea = 264 ± 9 kJ/mol, ΔE = 106 ± 9 kJ/mol
* C=C1N=NC(OC)C(S)=C1O, Ea = 305 ± 3 kJ/mol, ΔE = 3 ± 3 kJ/mol

* * *

Start: CC=C=CF
* C#CC(C)F, Ea = 269 ± 2 kJ/mol, ΔE = -9 ± 1 kJ/mol
* C=C/C=C/F, Ea = 291 ± 1 kJ/mol, ΔE = -70 ± 2 kJ/mol
* C#CC=C.F, Ea = 296 ± 2 kJ/mol, ΔE = 38 ± 1 kJ/mol
* CC1C=C1F, Ea = 337 ± 9 kJ/mol, ΔE = 92 ± 1 kJ/mol
* C=CC#CF.[H][H], Ea = 355 ± 1 kJ/mol, ΔE = 206 ± 1 kJ/mol
* CCC#CF, Ea = 511 ± 12 kJ/mol, ΔE = 55 ± 1 kJ/mol

* * *

Start: C=C(CO)C1=CCC(C)C=N1
* C=C(CO)C1=NCC(C)C=C1, Ea = 198 ± 3 kJ/mol, ΔE = -10 ± 3 kJ/mol
* C=C(CO)C1=NC[C@]2(C)C[C@H]12, Ea = 264 ± 3 kJ/mol, ΔE = 12 ± 3 kJ/mol

* * *

Start: COCC=C=CCBr
* C=C/C=C\CBr.C=O, Ea = 189 ± 2 kJ/mol, ΔE = -19 ± 2 kJ/mol
* Br.C=CC#CCOC, Ea = 197 ± 2 kJ/mol, ΔE = 81 ± 2 kJ/mol
* C.O=CC=C=CCBr, Ea = 380 ± 9 kJ/mol, ΔE = -18 ± 2 kJ/mol

* * *

Start: C[C@H]1COCC[C@H]1S
* CC1C=CCOC1.S, Ea = 308 ± 2 kJ/mol, ΔE = 86 ± 2 kJ/mol
* CCCOCCC=S, Ea = 340 ± 2 kJ/mol, ΔE = 82 ± 2 kJ/mol
* C=C(C)C(S)CCO, Ea = 342 ± 2 kJ/mol, ΔE = 48 ± 2 kJ/mol
* C=C[C@@H](S)[C@@H](C)CO, Ea = 344 ± 2 kJ/mol, ΔE = 62 ± 2 kJ/mol
* CCOCC(C)C=S, Ea = 350 ± 2 kJ/mol, ΔE = 75 ± 2 kJ/mol
* CC(C)C(S)CC=O, Ea = 379 ± 9 kJ/mol, ΔE = 0 ± 2 kJ/mol
* CC[C@H]1OCC[C@H]1S, Ea = 452 ± 2 kJ/mol, ΔE = 8 ± 2 kJ/mol